Calculated reaction energies (gas phase, no zero-point energy; products apart; from a machine-learned potential, ±0.8 kcal/mol)

reaction, reaction energy (kcal/mol)
C=CCOC(C=C)Cc1ccccc1>>C/C=C/Cc1ccccc1.C=CC=O,1.1
C=CC(OC/C=C\F)C(C)(C)C>>C=CC(=O)C(C)(C)C.C=CCF,1.4
C=CC(OC/C=C\F)C(C)(C)C>>CC1(C)CCCC1OC/C=C\F,-14.9